Isomers by computed energy, kcal/mol (gas phase, electronic energies; best shapes found; from a machine-learned potential)

| isomer | energy |
|---|---|
| CS(=O)CCCl | 0.0 |
| C[S+](O)[CH-]CCl | 24.9 ± 0.4 |
| [CH2-][S+](O)CCCl | 27.7 ± 0.4 |
| [CH2-][S+](C)OCCl | 32.0 ± 0.4 |

| isomer | energy |
|---|---|
| CC(=O)N1[C@H]2CO[C@@H]1C=N2 | 0.0 |
| CC(=O)N1C=COC1C=N | 2.0 ± 0.7 |
| C=C1O[C@H](N)[C@@H]2OC=CN12 | 16.0 ± 0.7 |
| CC(=O)[N+]1=C(C=N)OC[CH-]1 | 40.5 ± 2.1 |
| CC(=O)N1C[C]OC1C=N | 42.2 ± 0.7 |